Computed reactions, easiest found (gas phase, electronic energies; reactants and products apart; closed-shell steps only; from a machine-learned potential, ±3 kJ/mol)

Reactions of COC1=CCN[C@@H](C)[C@@H]1C

| product | reaction energy (kJ/mol) | barrier (kJ/mol) |
|---|---|---|
| C/C=C(C)/C(=C\CN)OC | 68 | 297 |
| C/C=N/CC/C(=C\C)OC | 66 | 329 |

Reactions of CC/C=C\Cl.SC=C1CCC1

| product | reaction energy (kJ/mol) | barrier (kJ/mol) |
|---|---|---|
| CCCC(Cl)C1(C=S)CCC1 | -114 | 107 |
| CC[C@@H](CCl)[C@H](S)C1=CCC1 | -86 | 164 |
| C/C=C/[C@@H](Cl)[C@@H](S)C1CCC1 | -113 | 168 |

Reactions of NC1C=C(O)C1

| product | reaction energy (kJ/mol) | barrier (kJ/mol) |
|---|---|---|
| C=C(O)/C=C/N | -58 | 100 |
| C=C(O)/C=C\N | -62 | 160 |
| N.O=C1C=CC1 | 18 | 253 |
| C=C(O)CC=N | -53 | 277 |
| CC(N)C=C=O | -53 | 310 |
| NC1(O)C=CC1 | 2 | 316 |
| C/C(O)=C\C=N | -71 | 365 |

Reactions of C#C/C(CN)=C(\C)CC

| product | reaction energy (kJ/mol) | barrier (kJ/mol) |
|---|---|---|
| C=C=C=C(C)CC.C=N | 127 | 240 |
| C#C[C-]1C[NH2+]C1(C)CC | 263 | 275 |
| C#CC(=C)C(=C)CC.N | 60 | 300 |
| C=C=C(CN)/C(C)=C/C | 2 | 331 |
| CCC(C)C1=C=CNC1 | 83 | 370 |

Reactions of C#CCC(=[NH2+])O[BH-](C)C

| product | reaction energy (kJ/mol) | barrier (kJ/mol) |
|---|---|---|
| C#CC.CBC.N=C=O | 130 | 416 |

Reactions of O=C(F)C1=C(O)C/1=N/Cl

| product | reaction energy (kJ/mol) | barrier (kJ/mol) |
|---|---|---|
| O=C1C(=N/Cl)/C1=C(/O)F | 60 | 108 |
| F.O=C=C1C(=O)/C1=N/Cl | 74 | 120 |
| O=C=C([C]NCl)C(=O)F | -61 | 151 |
| O=C=C=C(O)/C(F)=N/Cl | -55 | 239 |
| O=C=C(/C=N\Cl)C(=O)F | -192 | 285 |
| O=C(F)C1C(=O)/C1=N/Cl | -7 | 321 |